Lowest calculated barriers found (electronic energies, gas phase; relative to separate molecules; ±4 kJ/mol)

From C=CN(C)C.N=Cc1ccccc1

| product | reaction energy (kJ/mol) | barrier (kJ/mol) | kind |
|---|---|---|---|
| CN(C)[C@@H]1C[C@@H]2C=C[C@H]1C(C=N)=C2 | 27 | 160 | [4+2] cycloaddition |